Hydrogen shift, carried by another molecule, calculated (electronic energies, gas phase; relative to the pair in contact; products in contact; closed-shell steps only; from a machine-learned potential, ±1.9 kJ/mol)

(barrier, reaction energy; kJ/mol)
- CC#[O+].ClC[SiH2]Cl → C=C=[OH+].ClC[SiH2]Cl: 176, +122
- CC#[O+].C[SiH2]Cl → C=C=[OH+].C[SiH2]Cl: 180, +137
- CC#[O+].[SiH3]Cl → C=C=[OH+].[SiH3]Cl: 195, +139
- CC#[O+].FC(F)(F)[SiH2]Cl → C=C=[OH+].FC(F)(F)[SiH2]Cl: 249, +156